Easiest reactions found, calculated (electronic energies, gas phase; relative to separate molecules; products apart, ions in contact; closed-shell steps only; machine-learned potential)

From CBC(N)C(C)(C)PNO

| product | barrier (kcal/mol) | reaction energy (kcal/mol) | kind |
|---|---|---|---|
| C[BH2-]/[NH+]=C/C(C)(C)PNO | 39.5 ± 0.7 | -6.3 ± 0.7 |  |
| CBC(N)C(C)(C)P=N.O | 50.2 ± 0.7 | -28.4 ± 0.7 | loss of water |


From NCC1CC1[S+]1[BH2-]C1

| product | barrier (kcal/mol) | reaction energy (kcal/mol) | kind |
|---|---|---|---|
| C=CC(CN)[S+]1[BH2-]C1 | 62.5 ± 2.1 | -6.2 ± 0.6 |  |
| [NH3+]C[C-]1CC1[S+]1[BH2-]C1 | 71.0 ± 0.6 | 62.4 ± 0.6 | [1,3] hydrogen shift |


From CN[C@H](C)O[C@@]1(Cl)CO1

| product | barrier (kcal/mol) | reaction energy (kcal/mol) | kind |
|---|---|---|---|
| CC1OC([O-])(Cl)C[NH+]1C | 47.7 ± 0.6 | -7.7 ± 0.7 | [1,5] shift of a group |
| CN[C@]1(C)O[C@@]1(Cl)CO | 74.7 ± 0.6 | -10.2 ± 0.6 |  |
| C=CNC.OC1(Cl)CO1 | 75.3 ± 0.6 | 15.9 ± 0.6 |  |


From CC(C)=N/N=C(/Br)C#N

| product | barrier (kcal/mol) | reaction energy (kcal/mol) | kind |
|---|---|---|---|
| C=C(C)/N=[NH+]/[C-](Br)C#N | 41.8 ± 0.6 | 23.9 ± 0.6 | [1,4] hydrogen shift |
| C=C(C)/N=N/C(Br)C#N | 72.9 ± 2.1 | 11.0 ± 0.6 | [1,5] hydrogen shift |


From CC(C)[C@]1([C@]2(C)[BH2-][NH2+]2)CO1

| product | barrier (kcal/mol) | reaction energy (kcal/mol) | kind |
|---|---|---|---|
| CC(C)=C(CO)C1(C)[BH2-][NH2+]1 | 56.5 ± 0.7 | -9.4 ± 0.7 |  |
| CC(C)[C@]1([C@]2(C)[BH2-][NH2+]2)[CH-][OH+]1 | 71.1 ± 0.7 | 62.3 ± 0.7 | [1,2] hydrogen shift |


From CCNC1(C)CNCC(F)=N1

| product | barrier (kcal/mol) | reaction energy (kcal/mol) | kind |
|---|---|---|---|
| CC1=NC(F)CNC1.CC=N | 44.7 ± 0.8 | 19.0 ± 0.8 |  |
| C.CCNC1=NC(F)=CNC1 | 76.1 ± 0.8 | 12.6 ± 0.8 | loss of methane |
| CCN1CNCC1(C)/N=C/F | 86.6 ± 0.8 | 11.3 ± 0.8 |  |
| C=NCC(C)(/N=C/F)NCC | 87.2 ± 0.8 | 21.7 ± 0.8 |  |
| CC/N=C(C)/N=C(/F)CNC | 104.9 ± 0.8 | 13.0 ± 0.8 |  |


From CC[C@](F)([SiH3])[C@@H]1C[C@H]1F

| product | barrier (kcal/mol) | reaction energy (kcal/mol) | kind |
|---|---|---|---|
| CC[C@@H]([SiH2]F)[C@@H]1C[C@H]1F | 34.4 ± 0.6 | -52.4 ± 0.6 |  |
| CC/C([SiH3])=C1/CC1F.F | 62.3 ± 0.6 | 19.4 ± 0.7 | loss of hydrogen fluoride |
| CCC(F)([SiH3])C/C=C/F | 71.5 ± 2.1 | -7.2 ± 0.6 |  |
| CCC(F)([SiH3])/C=C/CF | 73.3 ± 0.6 | -7.7 ± 0.6 |  |
| CCC(F)([SiH3])C1=CC1.F | 82.1 ± 0.6 | 35.3 ± 0.6 | loss of hydrogen fluoride |
| CCC(F)([SiH3])C1C=C1.F | 82.7 ± 0.6 | 36.6 ± 0.6 | loss of hydrogen fluoride |


From O=C(F)N1C(O)=C2CN21

| product | barrier (kcal/mol) | reaction energy (kcal/mol) | kind |
|---|---|---|---|
| O=C(F)/N=C(\O)C1=NC1 | 9.0 ± 0.6 | -68.9 ± 0.6 | ring opening |
| O=C(F)N1C(=O)C2CN21 | 36.6 ± 0.6 | -56.2 ± 0.6 | [1,3] hydrogen shift |


From CC/C(N)=C(/C(F)=S)C(N)Br

| product | barrier (kcal/mol) | reaction energy (kcal/mol) | kind |
|---|---|---|---|
| CC/C(N)=C(\C=[NH2+])C(F)=S.[Br-] | 15.1 ± 0.8 | 11.1 ± 0.8 | dissociation |
| NC(Br)/C(=C(\F)S)C1(N)CC1 | 58.0 ± 0.8 | 34.8 ± 0.8 |  |


From CC(=C=O)C(=N)C#CCCO

| product | barrier (kcal/mol) | reaction energy (kcal/mol) | kind |
|---|---|---|---|
| C=C=CC(=N)C(C)=C=O.C=O | 51.9 ± 0.8 | 21.7 ± 0.8 | loss of formaldehyde |
| CC(=C=O)C(=N)/C=C1\CCO1 | 81.0 ± 0.8 | -7.5 ± 0.8 |  |


From CC1NPN1S.O=c1ncoo1

| product | barrier (kcal/mol) | reaction energy (kcal/mol) | kind |
|---|---|---|---|
| C[C@H]1N(S)PN1[C@@]1(O)N=COO1 | 39.4 ± 0.8 | -0.6 ± 0.8 | addition |
| C[C@H]1NPN1S[C@]1(O)N=COO1 | 46.8 ± 0.9 | 1.5 ± 0.8 | addition |


From NCN(OC=O)C(N)O

| product | barrier (kcal/mol) | reaction energy (kcal/mol) | kind |
|---|---|---|---|
| NCN1O[C@H](O)O[C@@H]1N | 46.8 ± 0.6 | 1.4 ± 0.6 |  |
| N/C=N\C(N)O.O=CO | 48.2 ± 0.6 | -34.5 ± 0.6 | loss of formic acid |
| N/C=N/C(N)O.O=CO | 48.6 ± 0.6 | -32.6 ± 0.6 | loss of formic acid |
| N=CO.NCNOC=O | 54.2 ± 0.6 | 12.0 ± 0.6 |  |